Calculated reactions, lowest barriers found (gas phase, no zero-point energy; reactants and products apart; closed-shell steps only; machine-learned potential, ±2 kJ/mol)

Reactant: NC(=O)CCS.O/C=C(\S)CO
Product: N[C@@](O)(CCS)[C@](S)(C=O)CO
Barrier: 138 kJ/mol
Reaction energy: -3 kJ/mol

Reactant: COC=C=CC(C)S
Product: C#CCC(C)S.C=O
Barrier: 228 kJ/mol
Reaction energy: +47 kJ/mol

Reactant: COC=C=CC(C)S
Product: C#CCOC.C=CS
Barrier: 264 kJ/mol
Reaction energy: +129 kJ/mol

Reactant: COC=C=CC(C)S
Product: C/C(C=O)=C/C(C)S
Barrier: 289 kJ/mol
Reaction energy: -144 kJ/mol

Reactant: COC=C=CC(C)S
Product: COCC1=CC(C)S1
Barrier: 298 kJ/mol
Reaction energy: -49 kJ/mol

Reactant: COC=C=CC(C)S
Product: CO[C@@H]1C=C[C@@H](C)S1
Barrier: 301 kJ/mol
Reaction energy: -132 kJ/mol

Reactant: CC1N/C1=C\Cl.NNC1=NOO1
Product: C[C@@H]1N[C@]1(CCl)N(N)C1=NOO1
Barrier: 180 kJ/mol
Reaction energy: -140 kJ/mol